[R]C#N with trimethylamine: computed barriers against R (gas phase, no zero-point energy; relative to separate molecules; closed-shell steps only; lowest routes found; machine-learned potential, ±0.5 kcal/mol)

R = chloro: CN(C)C.N#CCl → C/N=C(/Cl)N(C)C

| R | barrier relative to R = H (kcal/mol) | reaction energy (kcal/mol) |
|---|---|---|
| chloro | -13.0 | -18.0 |
| mercapto | -5.8 | -10.9 |
| methoxycarbonyl | -4.9 | -11.9 |
| H | 0.0 | -7.7 |
| carboxymethyl | 0.8 | -8.8 |
| methyl | 4.9 | -2.4 |
(R = H: 74.3 kcal/mol)